Calculated reactions, lowest barriers found (gas phase, no zero-point energy; products apart; closed-shell steps only)

product, barrier, reaction energy (kcal/mol)

Start: CC1=C(C)C(OC(=O)S)C1
C=C(C)/C(C)=C/OC(=O)S	34.7 ± 0.7	-4.7 ± 0.7
CC1=CCC1(C)OC(=O)S	37.6 ± 0.7	1.8 ± 0.7
CC1=C(C)C(O)C1.O=C=S	38.8 ± 0.7	1.3 ± 0.7
C[C@H]1C[C@@H]2OC(=S)O[C@]12C	56.6 ± 0.7	-3.0 ± 0.7
CC1=C(C)C=C1.O=C(O)S	64.9 ± 0.7	53.5 ± 0.7


Start: C/C(=C/N)CC(C)Br
Br.C=CC/C(C)=C\N	54.0 ± 0.6	24.1 ± 0.6
C=C(C)CN.C=CBr	68.9 ± 0.6	34.7 ± 0.6
C=C(C)C=N.CCBr	71.3 ± 0.6	20.7 ± 0.6
C[C@@H](Br)C[C@H](C)C=N	72.1 ± 0.6	-0.1 ± 0.6


Start: CC(=O)C(C)SN
C[C@H]1SN[C@@]1(C)O	51.4 ± 0.5	13.8 ± 0.5
CC(=O)C(C)=S.N	53.1 ± 0.5	9.6 ± 0.5
CC(N)=O.CC=S	55.7 ± 0.5	2.8 ± 0.5
C/C(O)=C(\C)SN	70.0 ± 0.5	8.7 ± 0.5
C/C(O)=C(/C)SN	70.5 ± 0.5	11.0 ± 0.5
C=C(O)C(C)SN	71.6 ± 0.5	13.9 ± 0.5


Start: CC1=C(N)NCC1
CC1=C([NH-])[NH2+]CC1	57.2 ± 0.5	36.6 ± 0.5
CC1C[CH-][NH+]=C1N	63.9 ± 0.5	38.2 ± 0.5
CC1=C([NH3+])[N-]CC1	66.0 ± 0.5	54.8 ± 0.5
C=[NH+][C-](N)C(=C)C	72.6 ± 2.1	39.9 ± 0.5
CC1CCN=C1N	77.8 ± 0.5	-12.3 ± 0.5


Start: CC#CC(=O)C(C)(C)O
CC(C)=O.CC=C=C=O	48.1 ± 0.4	19.1 ± 0.4
CC#CC1(O)OC1(C)C	53.6 ± 0.4	19.9 ± 0.4
C#CC.CC(C)=O.[C-]#[O+]	57.8 ± 0.5	18.6 ± 0.4
C=C(C)O.CC=C=C=O	59.4 ± 0.4	30.1 ± 0.4
C=C=C=C(O)C(C)(C)O	67.2 ± 0.4	20.3 ± 0.4
C/C=C1/OC(C)(C)C1=O	78.0 ± 0.4	-7.0 ± 0.4
CC1=CC(=O)C(C)(C)O1	79.1 ± 0.4	-36.2 ± 0.4
CC1=CC(=O)C(C)(O)C1	82.8 ± 0.4	-34.1 ± 0.4
C.CC#CC(=O)C(C)=O	94.2 ± 0.4	15.2 ± 0.4


Start: O=C1COC=CC1O
O=C[C@H]1CC(=O)[C@@H]1O	56.2 ± 2.0	3.5 ± 0.3
O=C1CO[C@H]2C[C@@H]1O2	68.4 ± 0.3	10.9 ± 0.3
OC1=COC=CC1O	69.3 ± 0.3	3.0 ± 0.3
O=C1COC[C@H]2O[C@@H]12	81.9 ± 0.3	15.6 ± 0.3


Start: C[C@H](CO)C(C)(C)[C@@H]1CO1
C[C@@H]1CO[C@@H](CO)C1(C)C	46.9 ± 0.4	-23.1 ± 0.4
CC(CO)C(C)(C)CC=O	62.4 ± 2.0	-18.5 ± 0.4
CC(=O)C(C)(C)C(C)CO	64.7 ± 2.1	-28.8 ± 0.4
C=C(C)C(C)(C)C1CO1.O	72.6 ± 0.4	10.7 ± 0.4
C=O.CCC(C)(C)C1CO1	94.4 ± 0.4	19.1 ± 0.4


Start: COC1(C)NCO1
C=O.COC(C)=N	35.3 ± 0.5	1.3 ± 0.5
C=N.COC(C)=O	43.7 ± 0.5	-9.8 ± 0.5
C=C1NCO1.CO	63.9 ± 0.5	28.0 ± 0.5
COCNC(C)=O	73.9 ± 0.5	-28.2 ± 0.5